Calculated reactions, lowest barriers found (gas phase, electronic energies; reactants and products apart; closed-shell steps only; machine-learned potential)

reaction, barrier, reaction energy (kJ/mol)
C=C1C[C@@H](N)[C@@]1(S)OC>>C=C1CC(N)C1=S.CO,159 ± 3,56 ± 3
C=C1C[C@@H](N)[C@@]1(S)OC>>C=O.CC1=C(S)C(N)C1,209 ± 3,41 ± 3
C=C1C[C@@H](N)[C@@]1(S)OC>>C=C(CCN)C(=S)OC,242 ± 3,-77 ± 3
C=C1C[C@@H](N)[C@@]1(S)OC>>C=C1CC(N)=C1OC.S,244 ± 3,77 ± 3
C/C=C/C=S.Sc1ccco1>>C[C@@H]1C=CS[C@H]2C=C(S)O[C@@H]12,74 ± 3,-97 ± 3
C/C=C/C=S.Sc1ccco1>>CC(/C=C\S)c1coc(S)c1,126 ± 3,-77 ± 3
C/C=C/C=S.Sc1ccco1>>C/C=C/C(=S)[C@@H]1C=C[C@@H](S)O1,209 ± 3,-25 ± 3
O=C1[NH+]=C(O[B-](F)(F)F)C=C1C(F)F>>O=C1NC(F)(OB(F)F)C=C1C(F)F,139 ± 4,80 ± 4
O=C1[NH+]=C(O[B-](F)(F)F)C=C1C(F)F>>FB(F)F.O=C1NC(O)=C=C1C(F)F,348 ± 4,300 ± 4
O=C1[NH+]=C(O[B-](F)(F)F)C=C1C(F)F>>FB(F)F.O=C=NC(=O)/C=C/C(F)F,475 ± 4,110 ± 4
CCCPC>>C=PC.CC,365 ± 8,96 ± 1
CCCPC>>C.CP1CC1,407 ± 2,69 ± 1
CN[C@@H]1C=C(C)[C@H](C)CC1>>C=N.C[C@@H]1C=CCC[C@H]1C,218 ± 3,72 ± 3
C=COSCC.CN1CCC1>>CCSOCCC1CCN1C,388 ± 3,-107 ± 3